Computed reactions, easiest found (gas phase, electronic energies; reactants and products apart; closed-shell steps only; from a machine-learned potential)

reaction, barrier, reaction energy (kcal/mol)
C=C=C(C)C(C)(C)C(=O)O >> C=C(C)C(=O)O.CC#CC  54.2 ± 0.5  19.4 ± 0.4
C=C=C(C)C(C)(C)C(=O)O >> CC1=C(C)C(C)(C)C(=O)O1  55.3 ± 0.4  -27.4 ± 0.4
C=C=C(C)C(C)(C)C(=O)O >> C=C1OC(=O)C(C)(C)C1C  67.7 ± 0.5  -23.5 ± 0.4
C=C=C(C)C(C)(C)C(=O)O >> C=C1C(=C)C(O)(O)C1(C)C  74.8 ± 0.4  17.3 ± 0.4
C=C=C(C)C(C)(C)C(=O)O >> C=C=C(C)C(C)C.O=C=O  76.9 ± 0.4  -4.9 ± 0.4
C=C(C)/C(=C/CN)CC >> CCC(/C=C/N)=C(C)C  70.5 ± 0.7  -5.5 ± 0.6
C=C(C)/C(=C/CN)CC >> C=C/C(=C\C)C(=C)C.N  71.0 ± 2.1  12.9 ± 0.6
C=C(C)/C(=C/CN)CC >> CCC(=C(C)C)C1CN1  76.1 ± 0.6  12.6 ± 0.6
C=C(C)/C(=C/CN)CC >> C=C(C)[C@@H](CC)[C@@H]1CN1  81.7 ± 0.6  12.9 ± 0.6
CC1=C(N=O)C(=O)N1 >> CC(=N)C(=C=O)N=O  1.5 ± 0.6  -10.7 ± 0.6
CC1=C(N=O)C(=O)N1 >> C=C1NC(=O)/C1=N/O  19.4 ± 0.6  -23.4 ± 0.6
CC1=C(N=O)C(=O)N1 >> CC#CN=O.N=C=O  58.6 ± 0.6  17.4 ± 0.6
CC1=C(N=O)C(=O)N1 >> CC1=NC(O)=C1N=O  67.3 ± 0.6  25.7 ± 0.6
C=C(COC)O/N=C/N >> COCC(C)=O.N#CN  28.6 ± 0.7  -34.1 ± 0.6
C=C(COC)O/N=C/N >> C=C(COC)ONC=N  54.2 ± 0.6  8.7 ± 0.6
C=C(COC)O/N=C/N >> C#CCOC.NCN=O  83.7 ± 0.7  54.3 ± 0.6
O[C@@]12CCC[C@@H]1O2 >> O=C1CCCC1O  35.8 ± 0.3  -18.0 ± 0.3
O[C@@]12CCC[C@@H]1O2 >> OC1=CCCC1O  56.3 ± 0.3  -7.7 ± 0.3
O[C@@]12CCC[C@@H]1O2 >> OC1(O)C=CCC1  60.5 ± 0.3  -11.5 ± 0.3
O[C@@]12CCC[C@@H]1O2 >> O=C1CCCCO1  73.3 ± 0.3  -24.6 ± 0.3
O[C@@]12CCC[C@@H]1O2 >> CCCC1OC1=O  85.8 ± 0.3  5.9 ± 0.3
CC1=NCO[C]1.OC/C(O)=C\Cl >> CC1=NCO[C@@H]1[C@@H](O)/C(O)=C\Cl  11.2 ± 0.8  -63.2 ± 0.8